Calculated reactions and barriers (electronic energies, gas phase; products in contact; ±3 kJ/mol)

reactant: O=[N+]([CH2:1]OS(=O)(=O)[O-])[O-:2]
product: O=S(=O)([O-])O/[CH:1]=[N+](/[O-])[OH:2]
bonds: broken C1–H3; formed O2–H3
reaction energy: 40 kJ/mol
barrier: 161 kJ/mol

reactant: O=S(=O)([O-])O[CH2:1][N+:2](=O)[O-:3]
product: O=S(=O)([O-])O[CH2:1][O:3][N:2]=O
bonds: broken C1–N2; formed C1–O3
reaction energy: 8 kJ/mol
barrier: 171 kJ/mol

reactant: O=[S:3](=O)([O-])[O:2][CH2:1][N+:4](=O)[O-:5]
product: O=[S:3](=O)([O-])[O:5][N:4]=O.[CH2:1]=[O:2]
bonds: broken C1–N4, O2–S3; formed S3–O5
reaction energy: 38 kJ/mol
barrier: 220 kJ/mol

reactant: O=[N+]([CH2:1]OS(=O)(=O)[O-])[O-:2]
product: O=S(=O)([O-])O/[CH:1]=[N+](\[O-])[OH:2]
bonds: broken C1–H3; formed O2–H3
reaction energy: 62 kJ/mol
barrier: 279 kJ/mol